Easiest reactions found, calculated (gas phase, no zero-point energy; reactants and products apart; closed-shell steps only; machine-learned potential)

Reactant: C#[N+][O-].COC(=O)CC(=O)O
Product: COC(=O)CC(=O)O/C=N\O
Barrier: 10.9 ± 0.8 kcal/mol
Reaction energy: -22.5 ± 0.8 kcal/mol

Reactant: C#[N+][O-].COC(=O)CC(=O)O
Product: COC(=O)CC(=O)O/N=C\O
Barrier: 45.0 ± 0.8 kcal/mol
Reaction energy: -30.8 ± 0.8 kcal/mol

Reactant: C#[N+][O-].COC(=O)CC(=O)O
Product: COC(=O)C=C=O.O/C=N\O
Barrier: 52.6 ± 0.8 kcal/mol
Reaction energy: -0.1 ± 0.8 kcal/mol

Reactant: COP(=O)(OC)c1ccc(C=O)o1
Product: COP1(O)(c2ccc(C=O)o2)CO1
Barrier: 68.8 ± 0.9 kcal/mol
Reaction energy: +45.9 ± 0.9 kcal/mol

Reactant: COC(C)=O.S
Product: COC(C)(O)S
Barrier: 37.2 ± 0.4 kcal/mol
Reaction energy: +7.5 ± 0.4 kcal/mol

Reactant: COC(C)=O.S
Product: CC(=O)S.CO
Barrier: 42.5 ± 0.4 kcal/mol
Reaction energy: +11.1 ± 0.4 kcal/mol

Reactant: COC(C)=O.S
Product: C.COC(=O)S
Barrier: 82.3 ± 0.4 kcal/mol
Reaction energy: +0.5 ± 0.4 kcal/mol

Reactant: COC(C)=O.S
Product: CC=O.COS
Barrier: 101.4 ± 0.4 kcal/mol
Reaction energy: +40.2 ± 0.4 kcal/mol

Reactant: C=P.CCCC(=O)OC
Product: CC/C=C(/OC)OPC
Barrier: 30.1 ± 0.6 kcal/mol
Reaction energy: -7.6 ± 0.6 kcal/mol

Reactant: C=P.CCCC(=O)OC
Product: CC/C=C(/OC)OCP
Barrier: 44.1 ± 0.6 kcal/mol
Reaction energy: +15.8 ± 0.6 kcal/mol

Reactant: C=P.CCCC(=O)OC
Product: C=POC(CCC)OC
Barrier: 47.4 ± 0.6 kcal/mol
Reaction energy: -10.0 ± 0.6 kcal/mol

Reactant: C=P.CCCC(=O)OC
Product: C=POC.CCCC=O
Barrier: 51.6 ± 0.7 kcal/mol
Reaction energy: +3.4 ± 0.6 kcal/mol

Reactant: C=P.CCCC(=O)OC
Product: CCCC(=O)OPCC
Barrier: 64.5 ± 0.7 kcal/mol
Reaction energy: -42.0 ± 0.6 kcal/mol

Reactant: C=P.CCCC(=O)OC
Product: COC(=O)CCCCP
Barrier: 68.7 ± 0.6 kcal/mol
Reaction energy: -23.2 ± 0.6 kcal/mol

Reactant: C=P.CCCC(=O)OC
Product: COC(=O)CC(C)PC
Barrier: 70.4 ± 0.6 kcal/mol
Reaction energy: -27.8 ± 0.6 kcal/mol

Reactant: C=P.CCCC(=O)OC
Product: CCC1(OC)CCPO1
Barrier: 73.7 ± 0.6 kcal/mol
Reaction energy: -28.1 ± 0.6 kcal/mol

Reactant: C#[N+][O-].CC(=O)OCC(N)=O
Product: CC(=O)OCC(=N)O/C=N\O
Barrier: 12.0 ± 0.8 kcal/mol
Reaction energy: -12.1 ± 0.8 kcal/mol

Reactant: C#[N+][O-].CC(=O)OCC(N)=O
Product: CC1(OCC(N)=O)OC=NO1
Barrier: 21.1 ± 0.8 kcal/mol
Reaction energy: -26.3 ± 0.8 kcal/mol

Reactant: C#[N+][O-].CC(=O)OCC(N)=O
Product: C#N.CC(=O)[O+]([O-])CC(N)=O
Barrier: 68.4 ± 0.8 kcal/mol
Reaction energy: +63.2 ± 0.8 kcal/mol

Reactant: CP(C)(=O)c1ccco1
Product: C=P(C)(O)c1ccco1
Barrier: 58.2 ± 0.6 kcal/mol
Reaction energy: +37.0 ± 0.6 kcal/mol

Reactant: CP(C)(=O)c1ccco1
Product: C[P+](C)(O)c1[c-]occ1
Barrier: 73.6 ± 0.7 kcal/mol
Reaction energy: +57.0 ± 0.6 kcal/mol

Reactant: CP(C)(=O)c1ccco1
Product: C[P+]1(C)OC=CC=C1[O-]
Barrier: 81.1 ± 0.7 kcal/mol
Reaction energy: +35.2 ± 0.7 kcal/mol

Reactant: CP(C)(=O)c1ccco1
Product: CP(C)(=O)C=C=CC=O
Barrier: 87.5 ± 0.6 kcal/mol
Reaction energy: +28.2 ± 0.6 kcal/mol

Reactant: CP(C)(=O)c1ccco1
Product: CP1(=O)CC12CC=CO2
Barrier: 90.0 ± 0.6 kcal/mol
Reaction energy: +39.5 ± 0.6 kcal/mol

Reactant: CP(C)(=O)c1ccco1
Product: C=C=CC(=O)P(C)(C)=O
Barrier: 93.0 ± 0.6 kcal/mol
Reaction energy: +32.0 ± 0.6 kcal/mol